[1,2] shift of a group, calculated reaction energy (electronic energies, gas phase; closed-shell steps only; from a machine-learned potential)

reaction energy in eV
CC1(SS)CCC1 | C[C-]1CCC[S+]1S | +0.88 ± 0.02
CC(C)(C)CC(=S)OC[N+](=O)[O-] | CC(C)(C)CC(=S)OCON=O | -0.07 ± 0.04
O=C(O)CCC(=S)OC[N+](=O)[O-] | O=NOCOC(=S)CCC(=O)O | -0.07 ± 0.04
O=[N+]([O-])CO | O=NOCO | -0.05 ± 0.02
CCC(Cl)(Br)SC | CC[C-](Br)[S+](C)Cl | +1.09 ± 0.02
CP(C)CO | C=P(C)(C)O | -0.26 ± 0.02